Isomers, calculated energies in kcal/mol (electronic energies, gas phase; best shapes found)

| isomer | energy |
|---|---|
| C=CO/C(CO)=N/C=N\O | 0.0 |
| C=COC(CO)/N=C\N=O | 31.1 ± 2.1 |
| C=CO/C(CO)=N/[C]NO | 33.0 ± 0.7 |

| isomer | energy |
|---|---|
| C/C=C1/C[C@@H]2NCC(=O)[C@H]12 | 0.0 |
| CC=C=CC(=O)C/N=C/C | 15.6 ± 0.7 |
| C=CNCC(=O)C=C=CC | 16.7 ± 0.7 |

| isomer | energy |
|---|---|
| C=CC1(C)CSC=C1C | 0.0 |
| C=CCC1=C(C)CSC1 | 1.1 ± 0.6 |
| CC1=CSC[C@@]12C[C@@H]2C | 5.3 ± 0.6 |
| C=C(C)[C@@]1(C=S)C[C@@H]1C | 23.1 ± 0.6 |
| CC1=C2CS[C@@H]1C[C@@H]2C | 64.3 ± 2.1 |

| isomer | energy |
|---|---|
| C=CCC/N=C(/CC=O)OC | 0.0 |
| CO/C(CC=O)=N\[C@@H]1C[C@H]1C | 3.7 ± 0.8 |
| C=CCC(CC=O)(N=C)OC | 8.4 ± 0.8 |